Calculated relative energies of isomers, kcal/mol (electronic energies, gas phase; best shapes found; machine-learned potential, ±0.8 kcal/mol)

isomer,energy
O=C(C=S)/N=C(/F)C(F)=S,0.0
O=C(C=S)SC1(F)N=C1F,29.4
O=CC(=S)SC1(F)N=C1F,30.3
O=C=C(S)SC1(F)N=C1F,34.2
O=C1S[C@H]1S[C@@]1(F)N=C1F,37.1

isomer,energy
O=C(/C=C(\O)C(F)(F)F)CCl,0.0
O=C(/C=C(\O)CCl)C(F)(F)F,0.2
O=C1COC(Cl)(C(F)(F)F)C1,0.6
O=C(CCl)CC(=O)C(F)(F)F,4.3
O=C(/C=C(/O)CCl)C(F)(F)F,6.2
O=C(/C=C(/O)C(F)(F)F)CCl,12.6
O=C(C/C(O)=C\Cl)C(F)(F)F,13.4
OC1(C(F)(F)F)C/C(=C\Cl)O1,22.7
OC1(C(F)(F)F)C/C(=C/Cl)O1,22.8

isomer,energy
CS(=O)C(=O)CC(=O)B(O)O,0.0
CS(=O)C(=O)/C=C(/O)B(O)O,5.5
CS(=O)/C(O)=C/C(=O)B(O)O,8.1

isomer,energy
C=C1CCC(=S)C1,0.0
C=C1CSC(=C)C1,1.6
CCC1=CC(=S)C1,16.8
S=C1CC2(CC2)C1,28.8
C1C[C@@]23C[C@]2(C3)S1,31.8
SC1=CC2(CC2)C1,34.8